Calculated reactions (gas phase, no zero-point energy; ±0.8 kcal/mol)

reaction, barrier (kcal/mol)
C/C=C(\N)OC(OC)=C(C)C>>CC=C=N.COC(=O)C(C)C  38